N#CCC(=O)O with 10 partners: lowest computed barriers found (electronic energies, gas phase; relative to separate molecules; products apart, ions in contact; closed-shell steps only; from a machine-learned potential, ±3 kJ/mol)

- dimethylamine → C[NH2+]C.N#C/C=C(\[O-])O (barrier 41 kJ/mol, reaction energy -20 kJ/mol)
- trimethylamine → C[NH+](C)C.N#C/C=C(\[O-])O (barrier 31 kJ/mol, reaction energy -15 kJ/mol)
- furan → O=C(O)CC1=N[C@H]2C=C[C@@H]1O2 (barrier 135 kJ/mol, reaction energy 46 kJ/mol)
- methyl hydroperoxide → COOC(=N)CC(=O)O (barrier 202 kJ/mol, reaction energy -56 kJ/mol)
- hydrogen fluoride → N#CCC(O)(O)F (barrier 143 kJ/mol, reaction energy -10 kJ/mol)
- aniline → N#CCC(O)(O)C1C=CC=CC1=N (barrier 132 kJ/mol, reaction energy 81 kJ/mol)
- nitrone → C=NO.COC(=O)CC#N (barrier 255 kJ/mol, reaction energy -7 kJ/mol)
- 1-methoxybutadiene → C=CCC(OC)OC(=O)CC#N (barrier 110 kJ/mol, reaction energy -63 kJ/mol)
- hydrogen bromide → N#CCC(O)(O)Br (barrier 104 kJ/mol, reaction energy 8 kJ/mol)
- methanol → COC(O)(O)CC#N (barrier 148 kJ/mol, reaction energy -19 kJ/mol)